Computed reactions, easiest found (electronic energies, gas phase; products apart)

**C/C=C\OC(C)(N)Cl**
- C/C=C\OC(C)=N.Cl: barrier 14.5 ± 0.6 kcal/mol   ΔE +8.0 ± 0.6 kcal/mol  (loss of hydrogen chloride)
- CC(=N)Cl.CCC=O: barrier 40.0 ± 0.6 kcal/mol   ΔE +4.2 ± 0.6 kcal/mol
- C=C(N)Cl.CCC=O: barrier 49.0 ± 0.6 kcal/mol   ΔE +13.7 ± 0.6 kcal/mol
- CCC(Cl)OC(C)=N: barrier 50.3 ± 0.6 kcal/mol   ΔE -11.8 ± 0.6 kcal/mol
- C/C=C\O.CC(=N)Cl: barrier 55.1 ± 0.6 kcal/mol   ΔE +12.8 ± 0.6 kcal/mol
- C/C=C\OC(N)CCl: barrier 62.8 ± 0.6 kcal/mol   ΔE +5.3 ± 0.6 kcal/mol

---

**CO[C@H]1C[C@](C)(Cl)N1**
- COC1CC(C)=N1.Cl: barrier 21.3 ± 0.6 kcal/mol   ΔE +17.0 ± 0.6 kcal/mol  (loss of hydrogen chloride)
- COC1C=C(C)N1.Cl: barrier 33.9 ± 0.6 kcal/mol   ΔE +27.6 ± 0.6 kcal/mol  (loss of hydrogen chloride)
- C=COC.CC(=N)Cl: barrier 62.3 ± 0.6 kcal/mol   ΔE +12.9 ± 0.6 kcal/mol  (retro-[2+2] cycloaddition)
- C=C(C)Cl.COC=N: barrier 68.3 ± 2.1 kcal/mol   ΔE +8.8 ± 0.6 kcal/mol  (retro-[2+2] cycloaddition)